Calculated reactions, lowest barriers found (gas phase, electronic energies; reactants and products apart; closed-shell steps only; machine-learned potential)

Start: C=C/C=C\OC.CSC[Si](C)(C)Cl
* CO/C=C\CCC(SC)[Si](C)(C)Cl, ΔE = -20.1 ± 0.9 kcal/mol; barrier 75.3 ± 0.9 kcal/mol

Start: C=CO.C[Si](C)(Cl)CB(O)O
* C[Si](C)(Cl)CB(O)OCCO, ΔE = -11.1 ± 0.8 kcal/mol; barrier 64.2 ± 0.8 kcal/mol
* C=CC[Si](C)(Cl)CB(O)O.O, ΔE = -3.5 ± 0.8 kcal/mol; barrier 94.7 ± 0.8 kcal/mol
* C[Si](Cl)(CCCO)CB(O)O, ΔE = -13.2 ± 0.8 kcal/mol; barrier 98.7 ± 0.9 kcal/mol

Start: CS.C[Si](C)(Cl)Cc1ccco1
* CSC1C=C(C[Si](C)(C)Cl)OC1, ΔE = -6.8 ± 0.8 kcal/mol; barrier 44.3 ± 0.8 kcal/mol
* CSC1(C[Si](C)(C)Cl)CC=CO1, ΔE = -4.8 ± 0.8 kcal/mol; barrier 47.2 ± 0.8 kcal/mol
* CSC1CC=C(C[Si](C)(C)Cl)O1, ΔE = -6.5 ± 0.8 kcal/mol; barrier 51.0 ± 0.8 kcal/mol
* C[Si](C)(Cl)C[C@H]1C=C[C@H](CS)O1, ΔE = -2.2 ± 0.8 kcal/mol; barrier 65.2 ± 0.8 kcal/mol
* C[Si](C)(Cl)CC1=CCC(CS)O1, ΔE = -9.8 ± 0.8 kcal/mol; barrier 95.2 ± 0.9 kcal/mol

Start: CC=C=CCSCO
* C=C/C=C/C.OC=S, ΔE = -5.9 ± 0.6 kcal/mol; barrier 38.1 ± 0.6 kcal/mol
* C=O.CC=C=CCS, ΔE = 19.8 ± 0.6 kcal/mol; barrier 53.7 ± 0.6 kcal/mol
* C/C=C1\CCSCO1, ΔE = -23.4 ± 0.6 kcal/mol; barrier 59.0 ± 0.6 kcal/mol
* C/C=C\C1CSCO1, ΔE = -20.2 ± 0.6 kcal/mol; barrier 59.1 ± 0.6 kcal/mol
* C/C=C1/CCSCO1, ΔE = -24.9 ± 0.6 kcal/mol; barrier 59.5 ± 0.6 kcal/mol
* CC=C=CC=S.CO, ΔE = 20.0 ± 0.6 kcal/mol; barrier 68.6 ± 0.6 kcal/mol

Start: CC1=NC(=O)C1C#N
* C/C(=C\C#N)N=C=O, ΔE = -22.1 ± 0.6 kcal/mol; barrier 19.2 ± 0.6 kcal/mol
* CC#N.N#CC=C=O, ΔE = 5.5 ± 0.6 kcal/mol; barrier 40.5 ± 0.6 kcal/mol
* C=C1NC(=O)C1C#N, ΔE = -5.2 ± 0.6 kcal/mol; barrier 76.6 ± 0.6 kcal/mol

Start: CC(=O)C[Si](C)(C)Cl.c1ccncc1
* C[C@]1(C[Si](C)(C)Cl)O[C@@H]2C=C[C@H]1C=N2, ΔE = 21.5 ± 1.0 kcal/mol; barrier 41.8 ± 1.0 kcal/mol
* C[C@]1(C[Si](C)(C)Cl)O[C@@H]2C=C[C@H]1N=C2, ΔE = 23.8 ± 1.0 kcal/mol; barrier 44.6 ± 1.0 kcal/mol
* CC(=O)C[Si@](C)(Cl)C[C@H]1C=CCC=N1, ΔE = 8.2 ± 1.0 kcal/mol; barrier 68.7 ± 1.0 kcal/mol
* C[Si](C)(Cl)CC(=O)CC1C=CCN=C1, ΔE = 10.5 ± 1.0 kcal/mol; barrier 70.8 ± 1.0 kcal/mol

Start: CC(C)C[Si](C)(C)Cl.Cl
* CC(C)C.C[Si](C)(Cl)Cl, ΔE = -26.8 ± 0.6 kcal/mol; barrier 44.0 ± 0.6 kcal/mol
* CC(C)C(Cl)[Si](C)(C)Cl.[H][H], ΔE = 18.2 ± 0.6 kcal/mol; barrier 91.3 ± 0.7 kcal/mol

Start: C#CC(O)CC#CSC
* C#CC=O.C=C=CSC, ΔE = 17.8 ± 0.6 kcal/mol; barrier 46.5 ± 0.6 kcal/mol
* C#CC1C/C(=C\SC)O1, ΔE = -6.2 ± 0.6 kcal/mol; barrier 77.2 ± 0.7 kcal/mol
* C=C1OC1CC#CSC, ΔE = 3.4 ± 0.6 kcal/mol; barrier 77.4 ± 0.6 kcal/mol

Start: C/C(O)=C(\C)N(O)SOS
* CC(=O)/C(C)=N\SOS.O, ΔE = -33.5 ± 0.7 kcal/mol; barrier 17.9 ± 0.8 kcal/mol
* CC(=O)/C(C)=N\O.SOS, ΔE = 5.8 ± 0.7 kcal/mol; barrier 40.6 ± 0.7 kcal/mol

Start: NPC1CCN1.ON1C=NC1
* NP(C1CCN1)N1CN(O)C1, ΔE = -27.4 ± 0.8 kcal/mol; barrier 37.2 ± 0.8 kcal/mol

Start: Br.COC(=O)C[Si](C)(C)Cl
* CO.C[Si](C)(Cl)CC(=O)Br, ΔE = 12.8 ± 0.7 kcal/mol; barrier 28.6 ± 0.7 kcal/mol
* COC(C)=O.C[Si](C)(Cl)Br, ΔE = -22.8 ± 0.7 kcal/mol; barrier 48.3 ± 0.7 kcal/mol

Start: CC1=CC1=S.CCC1=C2[CH-][NH+]21
* CCC1=[N+]2[CH-][C@]12[C@@]1(S)C=C1C, ΔE = -41.7 ± 0.8 kcal/mol; barrier 1.7 ± 0.8 kcal/mol
* CCC1=C=C[NH+]1C1(C)C=C1[S-], ΔE = -10.7 ± 2.2 kcal/mol; barrier 13.7 ± 2.1 kcal/mol
* CCC1=C(SC2C=C2C)C=N1, ΔE = -79.6 ± 0.8 kcal/mol; barrier 16.7 ± 0.8 kcal/mol